[1,3] hydrogen shift, calculated barrier and reaction energy (gas phase, no zero-point energy; closed-shell steps only; from a machine-learned potential)

(barrier, reaction energy; kJ/mol)
C[BH2-]OC(C)=[OH+] | CBOC(C)O | 79 ± 2 | -89 ± 2
CC/C(Cl)=N/C(C)(C)C | C/C=C(\Cl)NC(C)(C)C | 284 ± 3 | 41 ± 3
CC(C[SiH2]NCP)/N=C/N | CC(C[SiH2]NCP)NC=N | 215 ± 3 | 7 ± 3
CP/C=C(\C)S | C/P=C\C(C)S | 294 ± 2 | 11 ± 2
CC(C=O)CC/C=N/O | CC(C=O)CCCN=O | 319 ± 3 | 67 ± 3
CCC=C=C(C)N | C=C([NH3+])/[C-]=C\CC | 320 ± 2 | 252 ± 2
CP(O)N/C=C/N | CP(O)NCC=N | 268 ± 2 | -8 ± 2
CO/C([O-])=C\C(C)=O | C=C(O)/C=C(/[O-])OC | 236 ± 1 | 75 ± 1
COC1=C=C(O)C(Cl)=C1 | COC1=CC(=O)C(Cl)=C1 | 92 ± 3 | -251 ± 3
C=C(C)C(=S)C(=O)C(C)=O | C=C(C)C(=S)C(=O)C(=C)O | 296 ± 3 | 15 ± 3
C[C@H]1C(=O)[C@@H]2NS[C@H]1O2 | C[C@H]1C(O)=C2NS[C@H]1O2 | 346 ± 3 | 215 ± 3
C[Si@H](O)[C@@H](N)S | C[Si@H](O)[C@@H]([NH3+])[S-] | 125 ± 2 | 72 ± 2
C[C@H]1C(=S)CO[C@@H]1O | C[C@H]1C(S)=CO[C@@H]1O | 271 ± 2 | 6 ± 2
NOCC(=C=O)CCl | NOC/C(C=O)=C\Cl | 275 ± 2 | -4 ± 2
CS/C(=N\CS)C(C)P | CS/C(=[NH+]\C[S-])C(C)P | 136 ± 3 | 98 ± 3
CCC(Cl)/C(C)=N/C=O | CC/C(Cl)=C(/C)NC=O | 270 ± 3 | -19 ± 3
NC1(N)CCC(Cl)C1=O | NC1(N)CCC(Cl)=C1O | 339 ± 3 | 29 ± 3
CC1=C(O)CC[SiH2]C1 | CC1C[SiH2]CCC1=O | 261 ± 2 | -42 ± 2
C=C(N)C(N)COC | C=C(N)C([NH3+])[CH-]OC | 295 ± 2 | 273 ± 2
NC1C=C=C(O)C(=O)OC1 | NC1C=CC(=O)C(=O)OC1 | 170 ± 3 | -132 ± 3
CN/C(O)=C1\CCC=C1C | C[NH2+]/C([O-])=C1\CCC=C1C | 148 ± 3 | 75 ± 3
Nc1ccc(N)o1 | N=C1CC=C(N)O1 | 319 ± 2 | 0 ± 2
CCC#CNC(=N)O | CCC#CNC(N)=O | 142 ± 2 | -63 ± 2
C=C(N)O/C=C(\O)NC | CN/C(O)=C/OC(C)=N | 261 ± 3 | -52 ± 3
C=C(C)C(=C=S)/N=C/O | C=C(C)C(=C=S)NC=O | 151 ± 3 | -36 ± 3